Calculated reactions (gas phase, electronic energies; reactants and products apart; closed-shell steps only; from a machine-learned potential)

C[C:1]1=C=C[CH:2](C)[CH2:3][N:4]1N>>C[C:1]#C/C=[CH:2]/C.N[N:4]=[CH2:3]
broken C1–N4, C2–C3
ΔE +27 ± 3 kJ/mol; barrier 148 ± 3 kJ/mol

C[C:1]1=C=[CH:2][CH:3]([CH3:4])CN1N>>C[CH:1](C#[CH:2])N(N)C[CH:3]=[CH2:4]
broken C2–C3, C4–H5; formed C1–H5
ΔE +14 ± 3 kJ/mol; barrier 233 ± 3 kJ/mol

CC1=[C:1]=[CH:2][CH:3](C)CN1N>>CC1=[C:1]2[CH2:2][C:3]2(C)CN1N
broken C3–H4; formed C1–C3, C2–H4
ΔE +32 ± 3 kJ/mol; barrier 293 ± 9 kJ/mol

---

C[OH:3].[CH3:1][OH:2]>>C[OH:3].[CH2:1]=[O:2].[H:4][H:6]
broken C1–H4, O2–H5, O3–H6; formed H4–H6, H5–O3
ΔE +122 ± 1 kJ/mol; barrier 253 ± 1 kJ/mol

C[OH:3].[CH3:1][OH:2]>>C[O:3][CH3:1].[OH2:2]
broken C1–O2, O3–H4; formed C1–O3, O2–H4
ΔE -21 ± 1 kJ/mol; barrier 311 ± 1 kJ/mol

[CH3:1][OH:2].[CH3:3][OH:4]>>[CH2:1]=[O:2].[CH4:3].[OH2:4]
broken C1–H5, O2–H6, C3–O4; formed H5–C3, H6–O4
ΔE -5 ± 1 kJ/mol; barrier 377 ± 1 kJ/mol

O[CH3:1].[CH3:2][OH:3]>>O[CH2:1][CH3:2].[OH2:3]
broken C1–H4, C2–O3; formed C1–C2, H4–O3
ΔE -72 ± 1 kJ/mol; barrier 415 ± 1 kJ/mol